Lowest calculated barriers found (gas phase, electronic energies; relative to separate molecules; ±0.9 kcal/mol)

C=C/N=C/OC.CCN(N)C=S

| product | reaction energy (kcal/mol) | barrier (kcal/mol) |
|---|---|---|
| CC/[N+]([NH-])=C/SC/C=N/COC | 14.6 | 46.1 |